Isomers by computed energy, kcal/mol (gas phase, electronic energies; best shapes found)

| isomer | energy |
|---|---|
| NC(=O)C1(O)CCCC1 | 0.0 |
| CCCCC(=O)C(N)=O | 4.5 ± 0.6 |
| CCC/C=C(\O)C(N)=O | 10.3 ± 0.6 |
| CCCCC(=O)C(=N)O | 17.8 ± 0.6 |
| CCCCC1(O)OC1=N | 47.6 ± 0.6 |

| isomer | energy |
|---|---|
| BrC1CC=NN1 | 0.0 |
| [N-]=[N+]=CCCBr | 18.9 ± 0.4 |
| N=N/C=C\CBr | 22.6 ± 0.4 |
| BrCCC1N=N1 | 26.3 ± 0.4 |

| isomer | energy |
|---|---|
| N=c1cnc(F)c(C=S)o1 | 0.0 |
| N#CC/N=C(/F)C(=O)C=S | 6.6 ± 0.7 |
| N=C1CN=C(F)C(=C=S)O1 | 9.0 ± 0.7 |
| N=C1CN=C(F)C12OC2=S | 15.3 ± 0.7 |
| O=C1C/N=C(/F)C#CSN1 | 27.6 ± 0.7 |

| isomer | energy |
|---|---|
| CC(=N)CO | 0.0 |
| CC1(O)CN1 | 16.1 ± 0.3 |
| CC(C)=NO | 24.0 ± 0.3 |
| C=C(C)NO | 39.1 ± 0.3 |
| C=C(C)[NH2+][O-] | 64.1 ± 0.3 |